Calculated relative energies of isomers, kcal/mol (electronic energies, gas phase; best shapes found; from a machine-learned potential)

CC(O)(Cl)/C(O)=C/C=N/S  0.0
C[C@](O)(Cl)C(=O)[C@@H]1CN1S  21.0 ± 0.7
CC(O)(Cl)/C(O)=C/CN=S  26.1 ± 2.1
CC(O)(Cl)C(=O)C1C[NH+]1[S-]  29.4 ± 0.7

CCC(O)=C=CCl  0.0
CCC(Cl)=C=CO  0.9 ± 0.5
C#CC(C)(O)CCl  1.0 ± 0.5
C#CC(O)(Cl)CC  1.3 ± 0.5

CC[C@]1(CBr)N[C@@H](N)C1=O  0.0
CCC1(CBr)NO/C1=C\N  46.2 ± 0.7
CC[C@]1(CBr)N2O[C@@]21CN  66.0 ± 0.7
CC[C@]1(CBr)NO[C@@H]1[C]N  74.4 ± 0.7
CCC1(CBr)/C(=C/N)[NH+]1[O-]  74.6 ± 0.8
CC[C@]1(CBr)[N-]O[C@H]1C=[NH2+]  87.3 ± 2.3

CC(F)(N=S)NCCO  0.0
CC1(F)NCCON1S  4.6 ± 2.1
C=CNC(C)(F)N(O)S  14.9 ± 2.1

CSC1(C(C)=O)NC=NC1=O  0.0
C=C(O)C1(SC)NC=NC1=O  12.1 ± 0.8
CSC1=C(C)OC(N=C=O)N1  13.3 ± 0.8
CSC(/N=C\N=C=O)=C(\C)O  15.8 ± 0.8
C[SH+]C1(C(C)=O)N=CN=C1[O-]  36.3 ± 0.8

COC(Cl)C[O-]  0.0
CO[C-](Cl)CO  13.1 ± 0.4
[CH2-]OC(Cl)CO  25.6 ± 0.4

CC=C=C(O)C(C)O  0.0
C[C@H](O)C#C[C@H](C)O  4.3 ± 0.3
C[C@@H]1C(O)=C1[C@H](C)O  21.0 ± 0.3

[O-]CC(Cl)c1ccco1  0.0
OC[C-](Cl)c1ccco1  6.2 ± 0.6
OCC(Cl)c1[c-]cco1  9.9 ± 0.6
OCC(Cl)c1cc[c-]o1  14.1 ± 0.6
OCC(Cl)c1c[c-]co1  20.0 ± 0.6
Cl[C@H]1CO[C@H]2[CH-]C=C1O2  34.4 ± 0.6

CC1=CC(C)(C)CC=C1  0.0
C=CCC(C)=C=C(C)C  35.1 ± 0.4
C=CCC(C)(C)C#CC  35.2 ± 0.4
CC1=C2C(C1)CC2(C)C  55.7 ± 0.4

CCC(C)(O)/N=N/C  0.0
C/N=N/C(C)(C)CO  6.0 ± 0.6
C=NNC(C)(C)CO  7.7 ± 0.6